Computed reactions, easiest found (gas phase, no zero-point energy; reactants and products apart)

# O=C(F)NO.ONCC1CC1
1. ONC(O)(F)N(O)CC1CC1; energy change -8 ± 3 kJ/mol, barrier 123 ± 3 kJ/mol
2. ONC(O)(F)ONCC1CC1; energy change -30 ± 3 kJ/mol, barrier 176 ± 3 kJ/mol

# C=C(O)OC(C)OCC
1. C=C=O.CC=O.CCO; energy change 108 ± 2 kJ/mol, barrier 146 ± 2 kJ/mol
2. C=COCC.CC(=O)O; energy change -31 ± 2 kJ/mol, barrier 155 ± 2 kJ/mol
3. C=C=O.CCOC(C)O; energy change 47 ± 2 kJ/mol, barrier 197 ± 2 kJ/mol
4. CCOC(C)OC(C)=O; energy change -111 ± 2 kJ/mol, barrier 217 ± 2 kJ/mol
5. C[C@H]1O[C@@H](C)[C@@](C)(O)O1; energy change -100 ± 2 kJ/mol, barrier 337 ± 2 kJ/mol
6. C#COC(C)OCC.O; energy change 175 ± 2 kJ/mol, barrier 383 ± 2 kJ/mol